Substitution at oxygen, calculated (gas phase, no zero-point energy; relative to the pair in contact; products in contact; closed-shell steps only; machine-learned potential, ±3 kJ/mol)

barrier, reaction energy in kJ/mol
- CC#CCOOC.C[S-] → CC#CCOSC.C[O-]: 56, -100
- COOC.[N-]=[N+]=[N-] → CON=[N+]=[N-].C[O-]: 145, 104
- COCCOOC.O=P([O-])(O)O → COCC[O-].COOP(=O)(O)O: 205, 182
- C=CCOOC.[CH2-]C#N → C=CCOCC#N.C[O-]: 51, -188
- C#CCOOC.[Br-] → C#CC[O-].COBr: 124, 94
- COOC.[CH2-]C#N → COCC#N.C[O-]: 45, -186